Loss of nitrogen: 6 computed examples (gas phase, no zero-point energy; products apart, ions in contact; machine-learned potential, ±0.03 eV)

(barrier, reaction energy; eV)
C/N=N\CC(C)=C=C=S → C=C(C)C#CSC.N#N: 0.95, -2.60
N=N[C@@]1(N)OC2=CC[C@]1(Br)O2 → N#N.[NH3+][C-]1OC2=CCC1(Br)O2: 1.13, 0.03
C/N=C/[C@@H]1C[Si@H](CF)N=N1 → CN1C=CC[SiH]1CF.N#N: 0.31, -2.53
C[Si](C)(C)CN(CO)[N+]#N → C=[N+](CO)[Si](C)(C)C.N#N: 0.32, -3.75
C/C(S)=C(\CF)SN=N → CC(S)C(=S)CF.N#N: 0.04, -2.38
C/C(S)=C(\CF)SN=N → C/C(S)=C(/S)CF.N#N: 0.88, -2.36